Calculated relative energies of isomers, kJ/mol (electronic energies, gas phase; best shapes found; ±2 kJ/mol)

C/N=C(/[SiH3])C(C)O  0
C[C@@H](O)[C@H]1[SiH2]N1C  2
CNC(=[SiH2])C(C)O  54

C=NC1COCC(=C)C1  0
C=N[C@@H]1COC[C@@H]2C[C@@H]21  40
C/N=C\COCC1C=C1  238

N#CC1=C(N)C=CC1  0
N#CC1CC=CC1=N  27
N#CC1C=CC(N)=C1  39
N#CC1C=CC=C1N  40
N#CC1=CC=CC1N  49
N#CC1(N)C=CC=C1  81

C[C@@H]1CC[C@@](C)(F)N1  0
C[C@@H]1CCN[C@@]1(C)F  10
C=CC(C)(F)NCC  90
CCN1[C@@H](C)[C@@]1(C)F  139

CCC1(OC)CN1C  0
C=C(CC)CNOC  75
CCC1(C)CN1OC  98
[CH2-]/[N+](OC)=C(\C)CC  207

CNC(=N)S  0
C/N=C(/N)S  2
C/N=C(/[NH3+])[S-]  64

O=C1CCCCNO1  0
NOC1CCC(=O)C1  36
C=CCCC(=O)ON  43
NOC1(O)CC=CC1  66
CC1CC=C(ON)O1  107
C=CC/C=C(\O)ON  149

C#Cc1coc(C=C)n1  0
C#CC(=C=O)N=C=CC  167
C#CC1(C=O)N=C1C=C  175
O=CC1=C=CCC=C=N1  209

COC1=CC[C@@H]2C[C@]12Br  0
COC#C/C=C\CCBr  128
COC#CC/C(C)=C\Br  139
COC#CC[C@@H]1C[C@H]1Br  176
C=[O+]/[C-]=C/C[C@@H]1C[C@H]1Br  355

C=C[C@@](C)(F)[C@H]1SC1=O  0
C=CC(C)(F)C(S)=C=O  7
C=CC(C)(F)C(=S)C=O  12
C[C@@]1(F)[C@H]2CC(=O)[C@]21S  37
C/C(F)=C\COC#CS  171